Isomers by computed energy, kJ/mol (gas phase, electronic energies; best shapes found; from a machine-learned potential, ±2 kJ/mol)

O=CC/C([O-])=C\F < [O-]C(/C=C/O)=C/F < O=C1C[C@@H]([O-])[C@@H]1F
0, 47, 57